Computed reactions and their energies (electronic energies, gas phase; products apart; closed-shell steps only; from a machine-learned potential, ±0.6 kcal/mol)

{"reactant": "C[C@H]1N(C)CSC[C@@]1(P)Cl", "reactions_kcal_mol": [{"product": "CC1C(=P)CSCN1C.Cl", "reaction_energy": 18.1, "type": "loss of hydrogen chloride"}, {"product": "CC1C(P)=CSCN1C.Cl", "reaction_energy": 10.1, "type": "loss of hydrogen chloride"}, {"product": "CC1C(=[PH2]Cl)CSCN1C", "reaction_energy": 13.0, "type": "[1,2] shift of a group"}, {"product": "C/C=C(/Cl)CSCN(C)P", "reaction_energy": 11.9}, {"product": "C[C@@H](N(C)C=S)[C@](C)(P)Cl", "reaction_energy": -2.8}]}

{"reactant": "C=C=C(C(C)C)C(C)Br", "reactions_kcal_mol": [{"product": "Br.C#C/C(=C\\C)C(C)C", "reaction_energy": 19.2, "type": "loss of hydrogen bromide"}, {"product": "Br.C=C=C(C=C)C(C)C", "reaction_energy": 20.8, "type": "loss of hydrogen bromide"}, {"product": "C=C[C@]1(C(C)C)C[C@@H]1Br", "reaction_energy": 1.8}, {"product": "C=CBr.CC#CC(C)C", "reaction_energy": 27.4}, {"product": "C=CC.CC#CC(C)Br", "reaction_energy": 25.9, "type": "loss of propene"}, {"product": "C=C=C(CCBr)C(C)C", "reaction_energy": 2.2}, {"product": "C=C(C)/C(=C/Br)C(C)C", "reaction_energy": -8.1, "type": "[1,3] shift of a group"}, {"product": "C[C@H]1CCC=C1[C@H](C)Br", "reaction_energy": -29.0}, {"product": "CC(C)C1=CCCC1Br", "reaction_energy": -29.5}]}

{"reactant": "CSN(N)CC(O)BN", "reactions_kcal_mol": [{"product": "NBCSN(N)CCO", "reaction_energy": 1.2}]}